Computed reactions, easiest found (gas phase, no zero-point energy; reactants and products apart; closed-shell steps only)

reaction, reaction energy, barrier (kcal/mol)
CCOC(C)(O)C=O>>CC(=O)C=O.CCO  14.4 ± 0.3  45.8 ± 0.3
CCOC(C)(O)C=O>>CCO[C@@]1(C)O[C@H]1O  14.8 ± 0.3  52.5 ± 0.3
CCOC(C)(O)C=O>>CCOC(C)=O.[C-]#[O+].[H][H]  8.8 ± 0.3  61.0 ± 0.5
CCOC(C)(O)C=O>>C=C.CC(O)(O)C=O  17.6 ± 0.3  68.4 ± 0.3
CCOC(C)(O)C=O>>C[C@@]1(O)OCC[C@@H]1O  -10.6 ± 0.3  78.4 ± 0.4
CCOC(C)(O)C=O>>C.CCOC(=O)C=O  2.5 ± 0.3  88.3 ± 0.4
CCOC(C)(O)C=O>>CCOCC(O)C=O  9.0 ± 0.3  102.9 ± 0.3
CNC1C=CCC=C1O>>CN[C@@H]1[C@H]2CC=C[C@]21O  17.1 ± 0.6  62.0 ± 0.6
CNC1C=CCC=C1O>>CNC1C=CCCC1=O  -5.3 ± 0.6  66.1 ± 0.6
CNC1C=CCC=C1O>>CNC1=C[C@@H]2C[C@@H]2[C@H]1O  9.9 ± 0.6  70.3 ± 0.6
CNC1C=CCC=C1O>>C[NH2+][C-]1C=CCC=C1O  46.0 ± 0.6  88.7 ± 0.7
CNC1C=CCC=C1O>>C=CC/C=C(O)\C=N\C  14.0 ± 0.6  100.5 ± 0.6
Cc1ccc(/C=C/[C@@H]2C[C@H]2C)cc1>>C/C=C/C=C\Cc1ccc(C)cc1  -5.8 ± 0.5  56.9 ± 2.1
CO[C@@]1(Br)C[C@H]1CF>>Br.COC1=CC1CF  44.1 ± 0.6  52.8 ± 0.6
CO[C@@]1(Br)C[C@H]1CF>>Br.COC1=C(CF)C1  44.5 ± 0.6  55.3 ± 0.6
CO[C@@]1(Br)C[C@H]1CF>>CO/C(=C/CF)CBr  -9.6 ± 0.6  63.2 ± 2.1
CO[C@@]1(Br)C[C@H]1CF>>CO/C(Br)=C(\C)CF  -7.3 ± 0.6  70.5 ± 2.1
CO[C@@]1(Br)C[C@H]1CF>>C=CC(Br)(CF)OC  -7.6 ± 0.6  72.7 ± 0.6
CO[C@@]1(Br)C[C@H]1CF>>C=C1CC1(Br)OC.F  24.3 ± 0.6  73.2 ± 0.6
CO[C@@]1(Br)C[C@H]1CF>>CBr.O=C1CC1CF  17.2 ± 0.6  80.7 ± 0.7
CO[C@@]1(Br)C[C@H]1CF>>CO.FCC1C=C1Br  45.4 ± 0.6  84.2 ± 0.6
CO/C=C/[C@@H]1C[C@H]1[C@@H]1CO1>>CO/C=C/[C@@H]1C[C@H]1C(C)=O  -32.3 ± 0.4  63.2 ± 2.1
CO/C=C/[C@@H]1C[C@H]1[C@@H]1CO1>>CO/C=C/C1C/C1=C\CO  -1.0 ± 0.4  69.7 ± 0.4
C=C1[C@@H]2C[C@]12S.CC1=[PH]2OC12C>>C=C1PO[C@]1(C)[C@]1(C)[C@@H]2C[C@@]21S  -25.8 ± 0.8  37.1 ± 0.9
C[C@@H]1[C@@H]2N=C(C(O)=C=S)O[C@H]12>>C/C=C\C=N/C(=O)C(O)=C=S  -6.2 ± 0.8  44.5 ± 0.8
C[C@@H]1[C@@H]2N=C(C(O)=C=S)O[C@H]12>>C=C[C@@H]1C=N[C@@H](C(O)=C=S)O1  6.9 ± 0.8  49.0 ± 0.8
C[C@@H]1[C@@H]2N=C(C(O)=C=S)O[C@H]12>>C[C@@H]1[C@@H]2N=C(C(=O)C=S)O[C@H]12  -5.7 ± 0.8  63.0 ± 2.2
C[C@@H]1[C@@H]2N=C(C(O)=C=S)O[C@H]12>>CC1C/C1=N\C(=O)C(O)=C=S  9.3 ± 0.8  84.8 ± 0.8
C=C[C@@H]1C[C@H]1C=O>>C=C/C=C/C=C\O  -3.5 ± 0.3  54.1 ± 2.0
C=C[C@@H]1C[C@H]1C=O>>C/C=C\C=C\C=O  -11.6 ± 0.3  56.7 ± 2.0
C=C[C@@H]1C[C@H]1C=O>>C=C(C=O)/C=C\C  -7.9 ± 0.3  64.3 ± 2.0
C=C[C@@H]1C[C@H]1C=O>>C=CC(C)C=C=O  -3.3 ± 0.3  64.4 ± 2.0
C=C[C@@H]1C[C@H]1C=O>>C=CC1C/C1=C/O  20.3 ± 0.3  75.0 ± 0.3
C=C[C@@H]1C[C@H]1C=O>>C=C=CC/C=C/O  16.7 ± 0.3  77.2 ± 0.3
C=C[C@@H]1C[C@H]1C=O>>C1=C2CC2COC1  25.8 ± 0.3  87.0 ± 0.3
COc1ccc(/C=C/C2CC2)cc1>>C=C(C)/C=C/c1ccc(OC)cc1  -13.2 ± 0.5  70.8 ± 2.1
C=C[C@@H]1C[C@H]1C#CC>>CC#C/C=C/C=C\C  -13.6 ± 0.3  53.6 ± 2.0
C=C[C@@H]1C[C@H]1C#CC>>C=CC/C=C/C#CC  -7.3 ± 0.3  55.4 ± 2.0
C=C[C@@H]1C[C@H]1C#CC>>C=C=C=CC(C)C=C  5.0 ± 0.3  80.7 ± 0.4
C=C[C@@H]1C[C@H]1C#CC>>C=C[C@]12C[C@H]1/C2=C\C  10.8 ± 0.3  83.3 ± 2.0
C=C[C@@H]1C[C@@H]1c1cccs1>>C1=CCC2C=CSC2=CC1  -4.9 ± 0.7  26.2 ± 0.7
FC[C@@H]1C[C@@H]1/C=C\[C@H]1CO1>>OC/C=C\C=C1\CC1CF  -4.7 ± 0.7  52.9 ± 0.7
FC[C@@H]1C[C@@H]1/C=C\[C@H]1CO1>>O=C/C=C\C[C@H]1C[C@H]1CF  -23.5 ± 0.7  61.7 ± 2.2
FC[C@@H]1C[C@@H]1/C=C\[C@H]1CO1>>CC(=O)/C=C\[C@H]1C[C@H]1CF  -30.5 ± 0.7  63.9 ± 2.1